Easiest reactions found, calculated (gas phase, no zero-point energy; reactants and products apart; closed-shell steps only)

reactant: CC#CC1CN1.CC(=O)O
product: C/C=C(/OC(C)=O)C1CN1
barrier: 34.0 ± 0.7 kcal/mol
reaction energy: -23.5 ± 0.7 kcal/mol

reactant: CC#CC1CN1.CC(=O)O
product: C=C=C(O[C@@H](C)O)[C@H]1CN1
barrier: 60.5 ± 0.7 kcal/mol
reaction energy: 14.1 ± 0.7 kcal/mol

reactant: CC#CC1CN1.CC(=O)O
product: CC(=C=C1CN1)OC(C)O
barrier: 60.8 ± 0.8 kcal/mol
reaction energy: 18.6 ± 0.7 kcal/mol

reactant: CC(=O)O.c1csc(C2CN2)c1
product: CC(=O)O[C@@]1([C@@H]2CN2)CC=CS1
barrier: 40.6 ± 0.8 kcal/mol
reaction energy: 6.0 ± 0.8 kcal/mol

reactant: CC(=O)O.c1csc(C2CN2)c1
product: CC(=O)O[C@@]1([C@H]2CN2)CC=CS1
barrier: 41.6 ± 0.8 kcal/mol
reaction energy: 5.9 ± 0.8 kcal/mol

reactant: CC(=O)O.c1csc(C2CN2)c1
product: CC(=O)O[C@@H]1CC=C([C@H]2CN2)S1
barrier: 44.2 ± 0.8 kcal/mol
reaction energy: 4.5 ± 0.8 kcal/mol

reactant: CC(=O)O.c1csc(C2CN2)c1
product: CC(=O)O[C@@H]1C=CS[C@H]1[C@@H]1CN1
barrier: 44.5 ± 0.8 kcal/mol
reaction energy: 3.9 ± 0.8 kcal/mol

reactant: CC(=O)O.c1csc(C2CN2)c1
product: O=C(O)C[C@@H]1C=C[C@@H]([C@@H]2CN2)S1
barrier: 65.8 ± 0.8 kcal/mol
reaction energy: -1.8 ± 0.8 kcal/mol

reactant: CC(=O)O.COC(=O)C1CN1
product: CC(=O)OC(=O)C1CN1.CO
barrier: 45.4 ± 0.8 kcal/mol
reaction energy: 16.8 ± 0.8 kcal/mol

reactant: CC(=O)O.COC(=O)C1CN1
product: C1=NC1.CC(=O)O.COC=O
barrier: 78.0 ± 0.8 kcal/mol
reaction energy: 39.5 ± 0.8 kcal/mol

reactant: CC(C)C1CN1.N
product: CC(C)C(N)CN
barrier: 63.8 ± 0.5 kcal/mol
reaction energy: -24.5 ± 0.5 kcal/mol

reactant: COC(=O)C1CN1.N
product: CO[C@@](N)(O)[C@@H]1CN1
barrier: 41.9 ± 0.6 kcal/mol
reaction energy: 6.8 ± 0.6 kcal/mol

reactant: COC(=O)C1CN1.N
product: CO.NC(=O)C1CN1
barrier: 50.3 ± 0.6 kcal/mol
reaction energy: 3.2 ± 0.6 kcal/mol

reactant: C=CC1CN1.N
product: C[C@@H](N)[C@H]1CN1
barrier: 54.0 ± 0.4 kcal/mol
reaction energy: -17.9 ± 0.4 kcal/mol

reactant: C=CC1CN1.N
product: C[C@@H](N)[C@@H]1CN1
barrier: 56.5 ± 0.5 kcal/mol
reaction energy: -17.7 ± 0.4 kcal/mol

reactant: C=CC1CN1.N
product: NCCC1CN1
barrier: 57.6 ± 0.4 kcal/mol
reaction energy: -14.8 ± 0.4 kcal/mol